Isomers, calculated energies in kJ/mol (gas phase, electronic energies; best shapes found; ±2 kJ/mol)

BrC1=COC=CC1 < C=C/C=C(/Br)C=O < O=CC1(Br)C=CC1 < O[C@@H]1[C@@H]2C=C[C@]12Br < Br[C@@]12C[C@H]3O[C@@H]1[C@H]32
0, 19, 60, 185, 208

CC1=C(F)CNC=N1 < CC1=NCNC=C1F < CC1=C(F)C=NCN1 < CC1=N[CH-][NH+]=CC1F < C=N/C(C)=C(/F)C=N < CC1=C(F)[CH-][NH+]=CN1
0, 24, 25, 57, 88, 191

COC(=O)C(C=[N+]([O-])[O-])OC < COC(=O)C([C]N([O-])O)OC < COC(=O)C([CH-]ON=O)OC
0, 139, 145

O=C=C1N=CC=N1 < [C-]#[N+]C(=C=O)N=C < O=C=C1N=C[C]N1
0, 171, 182